Isomers, calculated energies in kcal/mol (gas phase, electronic energies; best shapes found; ±0.8 kcal/mol)

C=NC[C@]1(C)C(N)=NC[C@@H]1C  0.0
C=C(C)[C@]1(C)C=NCN[C@H]1N  12.7
C=NCC(C)(C(=C)C)C(=N)N  15.9
C=NCN/C(N)=C(\C)C(=C)C  26.9